Computed reactions, easiest found (gas phase, electronic energies; products apart; machine-learned potential, ±2 kJ/mol)

reaction, reaction energy, barrier (kJ/mol)
NC(=O)C(Br)CCCl -> N=C(O)C(Br)CCCl | 51 | 201
NC(=O)C(Br)CCCl -> Br.NC(=O)/C=C/CCl | 83 | 237
NC(=O)C(Br)CCCl -> N/C(O)=C(\Br)CCCl | 87 | 272
NC(=O)C(Br)CCCl -> NC(=O)C(CCl)CBr | 1 | 302
NC(=O)C(Br)CCCl -> C[C@@H](Cl)[C@H](Br)C(N)=O | -3 | 317
NC(=O)C(Br)CCCl -> ClCCCBr.N=C=O | 65 | 360